Calculated relative energies of isomers, kcal/mol (gas phase, no zero-point energy; best shapes found)

CO/C(C)=N/CCC#N < CO/C(C)=N/CC=C=N < C=C=NC(C)(N=C)OC
0.0, 28.2 ± 0.6, 41.6 ± 0.6

CO/C(C)=N\CCC(=O)O < C=C(NCCC(=O)O)OC < COC1(C)NCC=C(O)O1
0.0, 6.5 ± 0.7, 17.3 ± 0.7

C[C@H]1CO[C@@H](N)C1(C)C < CC(CN)C(C)(C)C=O < CC(C)C(C)COC=N < C=C(C)C(C)(C)C(N)O < CC(CO)C(C)(C)C=N
0.0, 6.4 ± 0.6, 8.8 ± 0.6, 9.6 ± 0.6, 12.7 ± 0.6

NOC(=O)C=C=C(O)F < NOC(=O)OC=C=CF < NOC(=O)C(O)C#CF < NO[C@]1(O)O[C@H]1C#CF
0.0, 4.6 ± 0.6, 20.5 ± 0.6, 48.3 ± 0.6

C[C@H]1CC[C@H]2SCN(O)[C@@H]12 < C[C@H]1CC[C@H]2ON(CS)[C@@H]12 < C[C@H]1CC=C[C@H]1N(O)CS < CC1CC=CC1[NH+](O)C[S-] < CC1CCC2C1[N+]2([O-])CS
0.0, 21.0 ± 0.7, 21.1 ± 0.7, 32.2 ± 0.7, 41.4 ± 0.7

CSP(C(C)=N)C(F)C(C)=O < CSP(C(C)=N)/C(F)=C(/C)O < C=C(N)P(SC)/C(F)=C(/C)O < C=C(O)[C@]1(F)P(SC)[C@]1(C)N < CS[PH](C(C)=N)=C(F)C(C)=O
0.0, 4.6 ± 0.8, 11.5 ± 0.8, 15.5 ± 0.8, 29.4 ± 0.8

C=C1S[C@H](O)[C@H](CC)S1 < C#CS[C@H](O)[C@@H](S)CC < CC[C@@H]1SC[C]S[C@@H]1O
0.0, 38.2 ± 0.6, 46.2 ± 0.6

COC1(C)N=CCO1 < CO/C(C)=N\CC=O < C=C(NCC=O)OC < C=C(OC)N1CC1O
0.0, 5.8 ± 0.6, 12.2 ± 0.6, 32.9 ± 0.6

C/N=C(\Cc1ccc(Cl)cc1)OC < CO[C@H]1[C@@H](c2ccc(Cl)cc2)N1C < C/N=C(/OC)[C@@H]1[C@H]2C=C(Cl)C=C[C@H]21
0.0, 25.4 ± 0.9, 34.0 ± 0.9

C=NSC1C(C)=CNC=C1C < C=NS[C@H]1[C@@]2(C)C=NC[C@@]12C < CC1=CNC(CN=S)C(C)=C1
0.0, 14.7 ± 0.8, 17.7 ± 2.1